Calculated reactions, lowest barriers found (electronic energies, gas phase; products apart; ±0.6 kcal/mol)

FC#CC1CNCN1
  FC1=[C-]C2C[NH+]1CN2   ΔE = 27.0 kcal/mol, activation energy 31.2 kcal/mol  (ring closure (ring of 5))
  C=NC(C#CF)CN   ΔE = 7.5 kcal/mol, activation energy 61.6 kcal/mol
  C=NCC(N)C#CF   ΔE = 6.7 kcal/mol, activation energy 61.8 kcal/mol
  C#CF.C1=CNCN1   ΔE = 23.9 kcal/mol, activation energy 72.4 kcal/mol
  F/C=C1\C2CNCN12   ΔE = -13.7 kcal/mol, activation energy 74.2 kcal/mol